Loss of propene, calculated (electronic energies, gas phase; products apart; closed-shell steps only; machine-learned potential, ±3 kJ/mol)

(barrier, reaction energy; kJ/mol)
- CCCC(Cl)=C=C=S → C=CC.S=CC#CCl: 275, 164
- CCCN(F)C#N → C=CC.N=C=NF: 234, 174
- CCC(C)C(=O)N=[N+]=[N-] → C/N=N\N=C=O.C=CC: 441, 180
- C=CCN(C)C(=S)C(C)Cl → C=CC.C=NC(=S)C(C)Cl: 257, 100
- C=C/N=C\CC(C)C → C=CC.C=CNC=C: 266, 105
- C=CCC1(OCC)CN1 → C=CC.CCOC1=NC1: 226, 106
- C=CC[C@]1(N)OCO[C@H]1N=N → C=CC.N=NC1OCOC1=N: 230, 63
- CCCOC=C=CS → C=CC.O=C/C=C/S: 201, -38
- CCCSN1CCC1(N)F → C=CC.NC1(F)CCN1S: 260, 106
- CC#CC(N)(Cl)CCC → C=CC.CC=C=C(N)Cl: 273, 124
- CCCOC(=N)NOC → C=CC.CONC(=N)O: 299, 63
- CC(C)OC(=O)/C=N/S → C=CC.O=C(O)/C=N/S: 277, 82